Isomers, calculated energies in eV (gas phase, electronic energies; best shapes found; machine-learned potential, ±0.03 eV)

isomer,energy
CC(Cl)/N=C/OCC=S,0.00
CC(Cl)N1COC=CS1,0.09
C/C=N/COC(Cl)C=S,0.44
C/C(Cl)=N\COCC=S,0.53